Computed reactions and their energies (gas phase, electronic energies; products apart; closed-shell steps only; ±0.8 kcal/mol)

C=CC(N)OC/C=C/c1ccc(C#N)cc1
→ C/C=C/N.N#Cc1ccc(/C=C/C=O)cc1: energy change 1 kcal/mol
→ C=C[C@@H]1N[C@@H](Cc2ccc(C#N)cc2)CO1: energy change -11 kcal/mol
→ C=CC=N.N#Cc1ccc(/C=C/CO)cc1: energy change 12 kcal/mol
C=CCO[C@@H](C=C)[C@@H]1CO1
→ C/C=C\C1CO1.C=CC=O: energy change 0 kcal/mol
→ C1=CO[C@H]([C@@H]2CO2)CCC1: energy change -23 kcal/mol
→ C=CCO/C(C=C)=C/CO: energy change -16 kcal/mol
→ C=CCOC(C=C)C(C)=O: energy change -28 kcal/mol
→ C=C=CC1CO1.C=CCO: energy change 26 kcal/mol
C=CC(C#N)OC/C=C\OC
→ C/C=C/C#N.CO/C=C\C=O: energy change -7 kcal/mol
C=CC(OC/C=C/[N+](=O)[O-])[Si](C)(C)C
→ C=CC(OC/C=C/ON=O)[Si](C)(C)C: energy change 2 kcal/mol
C=C/C=C\COC(C=C)C=C
→ C=C/C=C/C.C=C/C=C\C=O: energy change -4 kcal/mol
→ C=CC(=O)C=C.C=CCC=C: energy change 2 kcal/mol
C=CC(OC/C=C/B(O)O)C(=O)O
→ C=CC(OC/C=C/B(O)O)=C(O)O: energy change 18 kcal/mol
C=CCOC(C=C)CC=C
→ C=CCC1CCCC=CO1: energy change -24 kcal/mol
→ C=CCO[C@@H]1C=CC[C@@H]1C: energy change -19 kcal/mol
C=CC(OC/C=C\[N+](=O)[O-])B(O)O
→ C=CC(O/C=C/C=[N+](/[O-])O)B(O)O: energy change 9 kcal/mol
→ C=CC(O/C=C\C=[N+](\[O-])O)B(O)O: energy change 1 kcal/mol
→ C=CC(OC/C=C\ON=O)B(O)O: energy change 3 kcal/mol
→ C=CC1OCC=COB1O.O=NO: energy change 10 kcal/mol
→ C=C[C@@H](O[C@H]1C=[N+]([O-])OC1)B(O)O: energy change -1 kcal/mol